Substituent effects on [R]C1=CCC1 with hydroxide (hydrogen transfer between molecules), calculated (electronic energies, gas phase; relative to the pair in contact; products in contact; lowest routes found)

R = ethyl: CCC1=CCC1.[OH-] → CCC1=CC[CH-]1.O

barrier, reaction energy (kJ/mol)
R = cyanomethyl, 19 ± 2, -5 ± 2
R = chloro, 22 ± 2, 3 ± 2
R = ethynyl, 24 ± 1, 9 ± 1
R = trifluoromethyl, 27 ± 3, 7 ± 3
R = acetyl, 38 ± 1, 25 ± 1
R = ethyl, 44 ± 1, 36 ± 1
R = 2-furyl, 45 ± 2, 33 ± 2
R = cyclopropyl, 50 ± 1, 42 ± 1
R = methylsulfonyl, 74 ± 3, 37 ± 3